Calculated barriers for different R in [R]C1CS1 with methoxide (hydrogen transfer between molecules) (gas phase, no zero-point energy; relative to the pair in contact; products in contact; lowest routes found; machine-learned potential, ±0.6 kcal/mol)

R = aminomethyl: C[O-].NCC1CS1 → CO.NC[C-]1CS1

R,barrier / kcal/mol,reaction energy / kcal/mol
cyanomethyl,1.3,-1.5
isopropenyl,2.6,-0.2
acetyl,4.1,-3.1
chloromethyl,5.9,3.0
dimethylamino,6.2,4.8
oxiranyl,7.9,6.2
aminomethyl,11.4,10.8